[1,3] hydrogen shift, calculated barrier and reaction energy (gas phase, electronic energies; closed-shell steps only; machine-learned potential)

(barrier, reaction energy; kJ/mol)
CC(=O)C(C=O)CO>>C=C(O)C(C=O)CO  292 ± 2  47 ± 1
C=C=C(N)C(C)Br>>C=C/C(N)=C(/C)Br  270 ± 2  -53 ± 2
CC/C=C/C=N/Cl>>CCC=C=CNCl  312 ± 2  110 ± 2
OC/C=C\C=N\C1CCC1>>OCC=C=CNC1CCC1  299 ± 3  89 ± 3
C=C=C1CN=C(C)C1>>C=C=C1CNC(=C)C1  303 ± 3  42 ± 2
FC(F)(F)/N=C/C=C/CCl>>FC(F)(F)NC=C=CCCl  310 ± 3  75 ± 3
C=C1CNCNC1(O)CC>>C=C1CNC[NH2+]C1(O)[CH-]C  287 ± 3  270 ± 3
FC/C([SiH3])=C/Br>>FCC(=[SiH2])CBr  318 ± 2  66 ± 2
NC1=COCOC1=O>>N=C1COCOC1=O  307 ± 2  19 ± 2
C/C=C\C=N\CN>>CC=C=CNCN  302 ± 2  76 ± 2
CC1CN=C=C(S)O1>>CC1CN=CC(=S)O1  68 ± 2  -224 ± 2
C=C=C1CN=C(C)C1>>C=CC1=CN=C(C)C1  313 ± 2  -76 ± 2
CC(C(=O)C#N)N1CC1>>C/C(=C(\O)C#N)N1CC1  303 ± 3  10 ± 3
N#C/C=C/C=N/Cl>>N#CC=C=CNCl  302 ± 2  112 ± 2
C=C(N)[C@@]1(CC)OCS[C@@H]1C>>CC[C@]1(C(C)=N)OCS[C@@H]1C  267 ± 3  -15 ± 3
C/C=C(\C)B(N)N>>C/C=C(\C)[B-](=N)[NH3+]  239 ± 2  184 ± 2
NCO/N=C(/N)SCl>>N=C(NOCN)SCl  214 ± 2  37 ± 2
CC#C/C=C/C=N/O>>CC#CC=C=CNO  327 ± 2  137 ± 2
CN(C)/C=C/C=N/S>>CN(C)C=C=CNS  286 ± 3  108 ± 2
C=C/C=N/C1CC1>>C=C=CNC1CC1  302 ± 2  90 ± 2
CN=C=C=C=CCS>>C[N+]#CC#CCC[S-]  186 ± 2  155 ± 9
C/N=C(\C)C(N)N=O>>C/N=C(C)/C(N)=N\O  277 ± 2  -83 ± 2
O=CC1=C=CC=C(O)O1>>O=CC1=C=CCC(=O)O1  238 ± 2  -41 ± 2